Easiest reactions found, calculated (gas phase, electronic energies; reactants and products apart)

product, barrier, reaction energy (kcal/mol)

Start: O=c1ccc(=O)so1.OC(S)NS
O=C1C=C[C@@](O)(S[C@@H](O)NS)OS1	33.9 ± 0.9	-5.8 ± 0.9
O=C1C=C[C@@](O)(N(S)[C@H](O)S)SO1	38.9 ± 0.9	-1.4 ± 0.9

Start: CC1=NCC1CN
C=N/C(C)=C/CN	37.2 ± 0.5	0.7 ± 0.5
C=N/C(C)=C\CN	40.5 ± 0.5	-0.6 ± 0.5
C=N.CC1=CCN1	53.6 ± 0.5	33.0 ± 0.5
C=CCN.CC#N	55.8 ± 2.1	-1.2 ± 0.5
C=C1NCC1CN	75.4 ± 0.5	6.2 ± 0.5